Computed reactions, easiest found (gas phase, electronic energies; relative to separate molecules; products apart, ions in contact; closed-shell steps only; from a machine-learned potential)

C=CN1C(=C)CON(C)C1N
* C=C(CON(C)C=N)/N=C\C, barrier 49 ± 1 kcal/mol, energy change 6 ± 1 kcal/mol
* C=CNC(=C)CON(C)C=N, barrier 51 ± 1 kcal/mol, energy change 6 ± 1 kcal/mol
* C=CN(C(=C)CO)C(N)N=C, barrier 63 ± 1 kcal/mol, energy change -20 ± 1 kcal/mol
* C=CN(C(=C)C=O)C(N)NC, barrier 68 ± 2 kcal/mol, energy change -30 ± 1 kcal/mol

* * *

C[C@@H](Cl)[C@H](P)N(C)C
* C[C@H]1[C@H](P)[N+]1(C)C.[Cl-], barrier 39 ± 1 kcal/mol, energy change 34 ± 1 kcal/mol  (loss of chloride)
* C[C@H](P)[C@@H](Cl)N(C)C, barrier 41 ± 1 kcal/mol, energy change -7 ± 1 kcal/mol
* C/C=C(/P)N(C)C.Cl, barrier 52 ± 1 kcal/mol, energy change 18 ± 1 kcal/mol  (loss of hydrogen chloride)
* C=CC(P)[NH+](C)C.[Cl-], barrier 53 ± 1 kcal/mol, energy change 8 ± 1 kcal/mol  (loss of chloride)
* C=CC(P)N(C)C.Cl, barrier 57 ± 1 kcal/mol, energy change 21 ± 1 kcal/mol  (loss of hydrogen chloride)

* * *

C/C=C(\CP)B(C)OC
* CCC1(B(C)OC)CP1, barrier 54 ± 1 kcal/mol, energy change -6 ± 1 kcal/mol
* C=CC(=C)B(C)OC.P, barrier 61 ± 1 kcal/mol, energy change 27 ± 1 kcal/mol

* * *

CP[C@@H]1CCCS[C@H](C)S1
* C/P=C/CCCSC(C)S, barrier 66 ± 1 kcal/mol, energy change 15 ± 1 kcal/mol
* C/P=C\CCCSC(C)S, barrier 69 ± 1 kcal/mol, energy change 16 ± 1 kcal/mol
* CP[C@@H]1C[C@@H](C)S[C@H](C)S1, barrier 92 ± 1 kcal/mol, energy change -5 ± 1 kcal/mol

* * *

CO[C@@]1(N)S[C@@H]1C
* COC(N)C(C)=S, barrier 46 ± 1 kcal/mol, energy change 2 ± 1 kcal/mol
* CC1SC1=N.CO, barrier 60 ± 1 kcal/mol, energy change 21 ± 1 kcal/mol  (loss of methanol)
* C=CC(N)(S)OC, barrier 60 ± 1 kcal/mol, energy change 7 ± 1 kcal/mol

* * *

CC(P)Br.NC1=C(F)[SiH2]1
* CC(Br)[PH2]1[SiH2]C(N)=C1F, barrier 14 ± 1 kcal/mol, energy change -7 ± 1 kcal/mol

* * *

O=C1CCCC2=C1S2
* O=C=C1CCCC1=S, barrier 19 ± 1 kcal/mol, energy change -40 ± 1 kcal/mol
* O=C1C(=S)[C@@H]2CC[C@H]12, barrier 54 ± 1 kcal/mol, energy change -8 ± 1 kcal/mol
* [O-]C1=C2[SH+]C2=CCC1, barrier 60 ± 1 kcal/mol, energy change 34 ± 1 kcal/mol  (hydrogen shift)
* [O-]C1=CCCC2=C1[SH+]2, barrier 64 ± 1 kcal/mol, energy change 57 ± 1 kcal/mol  (hydrogen shift)

* * *

C[SiH](O)COC=C=C=CF
* C#C/C=C/F.C[SiH](O)C=O, barrier 43 ± 1 kcal/mol, energy change 1 ± 1 kcal/mol
* C[Si@@]1(O)COCC#C[C@@H]1F, barrier 51 ± 1 kcal/mol, energy change -14 ± 1 kcal/mol